Computed reactant, transition state and product (gas phase, no zero-point energy; from a machine-learned potential, ±0.6 kcal/mol)

CC1=NC[C@H](C)S[C@]1(C)Cl → C=C1SC(C)CN=C1C.Cl (loss of hydrogen chloride)

Reactant (Å):
C 1.3 -0.6 2.3
C 0.4 -0.2 1.2
N -0.2 1.0 1.3
C -1.1 1.4 0.2
C -0.4 1.3 -1.1
C -1.3 1.8 -2.2
S 0.2 -0.3 -1.5
C 0.2 -1.1 0.1
C 1.1 -2.3 -0.0
Cl -1.5 -1.9 0.4
H 2.3 -0.8 1.9
H 0.9 -1.5 2.8
H 1.4 0.2 3.1
H -1.9 0.7 0.2
H -1.4 2.4 0.4
H 0.5 2.0 -1.1
H -0.9 1.8 -3.2
H -1.6 2.8 -2.0
H -2.2 1.2 -2.3
H 2.1 -1.9 -0.1
H 0.9 -2.9 -0.9
H 1.1 -2.9 0.9

Transition state (Å), 34.9 kcal/mol above it:
C 1.8 -0.3 2.2
C 0.8 0.0 1.1
N -0.0 1.0 1.3
C -1.0 1.2 0.3
C -0.5 1.3 -1.2
C -1.5 1.6 -2.2
S 0.2 -0.3 -1.6
C 0.8 -0.9 -0.1
C 1.0 -2.3 0.0
Cl -2.0 -2.0 0.7
H 2.8 -0.5 1.8
H 1.5 -1.2 2.7
H 1.8 0.5 2.9
H -1.8 0.4 0.3
H -1.5 2.2 0.5
H 0.3 2.0 -1.2
H -1.1 1.6 -3.2
H -2.0 2.6 -2.0
H -2.3 0.9 -2.1
H 1.7 -2.6 0.8
H 1.2 -2.8 -0.9
H -0.1 -2.5 0.4

Product (Å), at +9.7 kcal/mol:
C 1.9 -0.3 2.1
C 0.8 -0.0 1.1
N 0.0 1.0 1.2
C -1.0 1.2 0.2
C -0.4 1.3 -1.2
C -1.5 1.7 -2.2
S 0.2 -0.4 -1.6
C 0.8 -0.9 -0.1
C 1.3 -2.2 -0.0
Cl -2.3 -2.5 0.9
H 2.9 -0.4 1.7
H 1.6 -1.2 2.7
H 1.8 0.6 2.8
H -1.8 0.4 0.3
H -1.5 2.2 0.5
H 0.4 2.0 -1.2
H -1.1 1.7 -3.2
H -1.9 2.7 -2.0
H -2.3 1.0 -2.2
H 1.7 -2.6 0.9
H 1.2 -2.9 -0.9
H -1.1 -2.3 0.5

Bond lengths, start to saddle to product (Å; atoms in order): C8–Cl10 1.83, 3.07, 3.63; C9–H22 1.09, 1.17, 2.41; Cl10–H22 2.80, 1.97, 1.28


C=C=C(C)P/C(N)=C/C → CC#CCC(C)C(N)=P ([3,3] sigmatropic shift)

Reactant (Å):
C 1.3 -1.6 -1.5
C 0.5 -1.7 -0.5
C -0.3 -1.7 0.5
C -0.4 -3.0 1.4
P -1.4 -0.3 1.0
C -0.4 1.1 0.3
N 0.9 1.3 0.8
C -1.1 1.9 -0.5
C -0.4 3.1 -1.1
H 2.3 -1.2 -1.5
H 0.9 -1.8 -2.5
H -1.5 -3.3 1.4
H -0.1 -2.8 2.4
H 0.2 -3.8 1.0
H -1.0 -0.2 2.3
H 1.3 0.4 1.0
H 1.4 1.9 0.2
H -2.1 1.7 -0.8
H -0.2 3.9 -0.3
H 0.6 2.9 -1.6
H -1.0 3.6 -1.8

Transition state (Å), 27.2 kcal/mol above it:
C 0.4 -0.4 -1.5
C 0.1 -1.5 -0.7
C -0.4 -1.8 0.4
C -0.7 -3.1 1.1
P -1.2 -0.3 1.4
C -0.2 1.0 0.7
N 0.8 1.7 1.3
C -0.4 1.2 -0.7
C 0.2 2.3 -1.4
H 1.4 -0.1 -1.6
H -0.1 -0.3 -2.5
H -1.7 -3.2 1.4
H -0.1 -3.0 2.1
H -0.3 -3.9 0.6
H -0.4 -0.4 2.6
H 1.2 1.2 2.1
H 1.5 2.2 0.8
H -1.4 1.0 -1.0
H -0.2 3.3 -1.1
H 1.3 2.3 -1.3
H 0.1 2.2 -2.5

Product (Å), at -1.0 kcal/mol:
C 0.4 -0.0 -1.2
C 0.2 -1.4 -0.7
C -0.0 -2.5 -0.2
C -0.3 -3.8 0.3
P -1.5 0.8 2.0
C -0.2 1.1 1.0
N 1.1 1.4 1.3
C -0.4 1.1 -0.5
C -0.2 2.4 -1.2
H 1.5 0.2 -1.1
H 0.2 0.0 -2.3
H -1.4 -3.9 0.5
H 0.2 -3.9 1.3
H 0.0 -4.6 -0.3
H -0.8 1.1 3.2
H 1.3 1.5 2.3
H 1.7 1.8 0.7
H -1.5 0.8 -0.7
H -0.8 3.2 -0.7
H 0.8 2.7 -1.1
H -0.4 2.4 -2.3

Changing bonds at start, saddle and product (Å; atoms numbered as listed): C3–P5 1.84, 1.99, 4.25; C1–C8 4.36, 1.90, 1.54


CC(=O)C(C)(N)NN → CC(=O)C(C)([NH3+])[N-]N ([1,3] hydrogen shift)

Reactant (Å):
C 1.1 -1.8 0.3
C -0.3 -1.2 0.7
O -1.2 -1.8 1.2
C -0.5 0.3 0.3
C 0.6 1.2 0.8
N -1.8 0.8 0.8
N -0.8 0.3 -1.2
N 0.4 0.4 -1.9
H 1.4 -1.5 -0.7
H 1.0 -2.9 0.5
H 1.8 -1.4 1.0
H 0.3 2.2 0.6
H 0.7 1.1 1.8
H 1.5 1.0 0.3
H -1.7 1.0 1.8
H -2.5 -0.0 0.9
H -1.3 1.1 -1.3
H 0.7 1.3 -2.1
H 0.2 -0.1 -2.8

Transition state (Å), 47.4 kcal/mol above it:
C 1.0 -1.9 0.2
C -0.3 -1.2 0.6
O -1.2 -1.8 1.1
C -0.4 0.3 0.3
C 0.7 1.2 0.9
N -1.8 0.7 0.7
N -0.7 0.4 -1.2
N 0.5 0.5 -2.0
H 1.4 -1.4 -0.7
H 0.8 -2.9 0.1
H 1.7 -1.7 1.0
H 0.5 2.2 0.7
H 0.8 1.0 1.9
H 1.6 0.9 0.4
H -1.8 1.5 1.3
H -2.3 -0.1 1.0
H -1.8 1.0 -0.5
H 0.6 1.5 -2.3
H 0.4 -0.1 -2.8

Product (Å), at +42.9 kcal/mol:
C 1.0 -1.8 0.2
C -0.3 -1.1 0.5
O -1.3 -1.7 1.0
C -0.4 0.3 0.2
C 0.7 1.2 0.8
N -1.8 0.7 0.7
N -0.6 0.4 -1.2
N 0.6 0.4 -1.9
H 1.4 -1.4 -0.7
H 0.8 -2.9 0.1
H 1.7 -1.7 1.0
H 0.5 2.3 0.6
H 0.7 1.1 1.9
H 1.6 1.0 0.4
H -1.8 1.5 1.4
H -2.2 -0.2 1.0
H -2.2 1.0 -0.2
H 0.8 1.3 -2.3
H 0.5 -0.2 -2.7

Changing bonds at start, saddle and product (Å; atoms numbered as listed): N7–H17 1.01, 1.46, 1.99; N6–H17 2.26, 1.18, 1.03